Lowest calculated barriers found (electronic energies, gas phase; from a machine-learned potential)

CC/C=C/[C@]1(C)O[C@@H]1C
* CC[C@H]1C=C(C)[C@@H](C)O1, Ea = 2.03 ± 0.09 eV, ΔE -0.88 ± 0.02 eV  ([1,3] shift of a group)
* CC/C=C/C(C)C(C)=O, Ea = 2.29 ± 0.09 eV, ΔE -0.92 ± 0.02 eV
* C=C(/C=C/CC)C(C)O, Ea = 2.61 ± 0.02 eV, ΔE -0.38 ± 0.02 eV
* C=CC(C)(O)/C=C/CC, Ea = 2.71 ± 0.02 eV, ΔE -0.22 ± 0.02 eV
* CCC=C=C(C)C(C)O, Ea = 3.03 ± 0.02 eV, ΔE +0.14 ± 0.02 eV